Isomers by computed energy, eV (gas phase, no zero-point energy; best shapes found)

C1=NCCS1  0.00
C1=NCSC1  0.15 ± 0.02
C=CNC=S  0.38 ± 0.02
C1=CSCN1  0.50 ± 0.02
C1=[NH+][CH-]CS1  1.78 ± 0.02

CO/C(=C(\O)C#N)[SiH](N)Cl  0.00
CO/C(=C(/O)C#N)[SiH](N)Cl  0.10 ± 0.03
CO[C@]1(Cl)[Si@@H](N)[C@]1(O)C#N  2.58 ± 0.03

CC1=NC(Cl)=C(N)CC1  0.00
C=C1CCC(N)C(Cl)=N1  0.26 ± 0.03
C=C1CC[C@]2(N)[C@@H](Cl)N12  1.14 ± 0.03

C[C@H]1O[C@@H](N)C1=O  0.00
C/C=C(/C=O)ON  1.49 ± 0.02
C/C=C1\ONC1O  1.97 ± 0.02

CC[C@H]1C(=O)CC[C@@H]1C  0.00
CC[C@H]1C(=O)CC[C@H]1C  0.04 ± 0.02
C=C(C)C(CC)C(=C)O  1.17 ± 0.02

C=C1CC[C@H]2CN1[C@](C)(F)C2  0.00
C=C(F)CC1CCC(C)=NC1  0.05 ± 0.03
C=C(F)CC1CCC(=C)NC1  0.35 ± 0.03

C=C(C)C(C)(C)C(C)=O  0.00
C=C1C(C)COC1(C)C  0.15 ± 0.02
C=C(C)C(=C)C(C)(C)O  0.61 ± 0.02
CC1=C(C(C)(C)O)CC1  0.75 ± 0.02

O[C@H]1SC=C[C@H]1Cl  0.00
O/C=C(Cl)/C=C/S  0.54 ± 0.02
O/C=C(\Cl)CC=S  0.70 ± 0.02
O=C[C@]1(Cl)C[C@@H]1S  0.83 ± 0.02
[OH+]=C/C(Cl)=C\C[S-]  2.28 ± 0.09

NC1CCC1=O  0.00
NC1(C=O)CC1  0.16 ± 0.02
N=C1CCC1O  0.36 ± 0.02
NC1=CCC1O  0.55 ± 0.02
NC1(O)C=CC1  0.62 ± 0.02
N[C@]12CC[C@H]1O2  1.06 ± 0.02

CNC(=O)CC(=S)Br  0.00
C/N=C(/C)OC(=S)Br  0.88 ± 0.02
C=C(NC)OC(=S)Br  1.16 ± 0.02